Computed reactions, easiest found (gas phase, no zero-point energy; reactants and products apart; closed-shell steps only; from a machine-learned potential)

product, reaction energy, barrier (kcal/mol)

Start: Br.COC(=O)OCBr
COC(O)(Br)OCBr	+11 ± 1	19 ± 1
CO.O=C(Br)OCBr	+15 ± 1	35 ± 1
COC(=O)Br.OCBr	+9 ± 1	37 ± 1

Start: C[C@@H](F)C[C@H](N)S
C[C@@H](F)C[C@H]([NH3+])[S-]	+18 ± 1	30 ± 1
CC(F)CC=N.S	+17 ± 1	43 ± 1
CC(F)/C=C/N.S	+18 ± 1	51 ± 1
C/C=C\C(N)S.F	+19 ± 1	62 ± 1
C=CCC(N)S.F	+18 ± 1	64 ± 1
C[C@@H](F)[CH-][C@H]([NH3+])S	+63 ± 1	69 ± 1
CC(F)CC(N)=S.[H][H]	+15 ± 1	78 ± 1
CC(C)F.NC=S	+6 ± 1	79 ± 1

Start: C/C(=C(/F)Cl)C(C)N
C/C=C(/F)Cl.CC=N	+19 ± 1	76 ± 2
C[C@@H]1N[C@]1(C)[C@@H](F)Cl	+5 ± 1	79 ± 2

Start: C#CC(N)CC(CC)=C(F)F
C=C(CC)C(F)(F)C=C=CN	-8 ± 1	37 ± 1

Start: BO.COC(=O)OCP(C)C
COC(OBO)OCP(C)C	-30 ± 1	19 ± 1
BOC.CP(C)COC(=O)O	+3 ± 1	29 ± 1
BOC(O)(OC)OCP(C)C	+10 ± 1	38 ± 1
COC(=O)O[BH2-][OH+]CP(C)C	-10 ± 1	52 ± 1
C.CP(C)COC(=O)OBO	-52 ± 1	61 ± 1

Start: C[C@@](F)(CS)O[C@@H](O)CN
CC(O)(F)CS.NCC=O	+10 ± 1	33 ± 1
CC(F)(CS)O[C-](O)C[NH3+]	+71 ± 1	74 ± 1
C/C(F)=C/S.NCC(O)O	+21 ± 1	76 ± 1
CC(F)(CS)O/C=C/N.O	+20 ± 1	77 ± 1

Start: Br.COC(=O)OCCC(C)=O
COC(O)(Br)OCCC(C)=O	+11 ± 1	16 ± 1
COC(=O)OCCC(C)(O)Br	-9 ± 1	21 ± 1
CC(=O)CCOC(=O)Br.CO	+13 ± 1	33 ± 1
CC(=O)CCO.COC(=O)Br	+10 ± 1	34 ± 1

Start: CCO.COC(=O)OCCO
CCOC(O)(OC)OCCO	+4 ± 1	43 ± 1
CCOC(=O)OC.OCCO	-1 ± 1	48 ± 1